Loss of isocyanic acid, calculated (electronic energies, gas phase; products apart; closed-shell steps only; machine-learned potential)

barrier, reaction energy in kJ/mol
C=CC(C)(CN(N)N)OC=N | C/C=C(\C)CN(N)N.N=C=O | 206 ± 3 | -45 ± 3
C=CC(C)(C)ONC=O | C=CC(C)(C)O.N=C=O | 281 ± 9 | -145 ± 3
C=C(C)C(S)C(=N)O | CC(C)=CS.N=C=O | 193 ± 2 | +5 ± 2
NC(=O)OC1(F)C=CCO1 | N=C=O.OC1(F)C=CCO1 | 221 ± 3 | +74 ± 3